[4+2] cycloaddition, calculated reaction energy and barrier (electronic energies, gas phase; relative to separate molecules; from a machine-learned potential, ±3 kJ/mol)

reaction energy, barrier in kJ/mol
C=C=NC(=C)C.CC(=O)/N=C/N → C=C=N[C@@]1(C)C[C@H](N)N=C(C)O1: -87, 113
C=NC1=CC1.CN1C/C1=C/Br → CN1C[C@@]12CN=C1C[C@@H]1[C@H]2Br: -241, 87
C=CC(=C)C#N.PC1=CCN=C1 → N#CC1=CC[C@@H]2CN=C[C@]2(P)C1: -159, 76
CC(=N)CC=O.S=CC1=NS1 → CC1(CC=O)NSC=C2SN21: -76, 23
FC#CN1OO1.O=C(F)C#CO → OC1=C=C(F)OC(F)=C1N1OO1: -245, 106
C=NC1=CC1.CN1C/C1=C/Br → CN1C[C@@]12[C@@H](Br)CN=C1C[C@@H]12: -251, 86